Lowest calculated barriers found (gas phase, no zero-point energy; reactants and products apart; closed-shell steps only; machine-learned potential)

NCC1CSCC1=S

| product | reaction energy (kJ/mol) | barrier (kJ/mol) |
|---|---|---|
| C=N.SC1=CCSC1 | 106 ± 2 | 145 ± 2 |
| NCC1=C(S)CSC1 | 3 ± 2 | 178 ± 2 |
| NC[C@@H]1CS[C@@H]2S[C@H]12 | -2 ± 2 | 196 ± 2 |
| NCC1=C([S-])C[SH+]C1 | 184 ± 2 | 227 ± 2 |

OC=C1CC1

| product | reaction energy (kJ/mol) | barrier (kJ/mol) |
|---|---|---|
| C=C1CC1O | 24 ± 1 | 171 ± 8 |
| O=CC1=CC1.[H][H] | 181 ± 1 | 331 ± 1 |
| CCC#CO | 17 ± 1 | 352 ± 8 |
| O=C=C1CC1.[H][H] | 112 ± 1 | 387 ± 1 |

C[C@@H]1NO[C@@H]1C.N#COC1C=N1

| product | reaction energy (kJ/mol) | barrier (kJ/mol) |
|---|---|---|
| C[C@H]1ON(C(=N)O[C@H]2C=N2)[C@H]1C | -136 ± 4 | 155 ± 4 |

C=C(C)CC(CO)c1ccc(F)cc1

| product | reaction energy (kJ/mol) | barrier (kJ/mol) |
|---|---|---|
| CC1(C)CC(c2ccc(F)cc2)CO1 | -54 ± 4 | 220 ± 4 |
| C=C(C)CCc1ccc(F)cc1.C=O | 83 ± 4 | 390 ± 4 |

N=CS/N=C\F

| product | reaction energy (kJ/mol) | barrier (kJ/mol) |
|---|---|---|
| C#N.F/C=N\S | 54 ± 2 | 248 ± 2 |
| C#N.N=CSF | 84 ± 2 | 325 ± 2 |

OCC(Cl)Cc1ccc(C(F)(F)F)cc1

| product | reaction energy (kJ/mol) | barrier (kJ/mol) |
|---|---|---|
| Cl.OC/C=C/c1ccc(C(F)(F)F)cc1 | 82 ± 4 | 237 ± 4 |
| C=C(Cl)Cc1ccc(C(F)(F)F)cc1.O | 57 ± 4 | 317 ± 4 |
| FC(F)(F)C1=C[C@@H]2OC[C@@H](Cl)C[C@H]2C=C1 | 97 ± 4 | 351 ± 4 |
| C=O.FC(F)(F)c1ccc(CCCl)cc1 | 95 ± 4 | 423 ± 4 |

F[C@@H](Cl)[C@@H]1C=N1.NC1=C(CCl)C1

| product | reaction energy (kJ/mol) | barrier (kJ/mol) |
|---|---|---|
| N=C1C[C@]1(CCl)[C@@H]1N[C@@H]1[C@@H](F)Cl | -201 ± 4 | 56 ± 4 |

C/N=C(/N)C=O.N#CS/C=C\Br

| product | reaction energy (kJ/mol) | barrier (kJ/mol) |
|---|---|---|
| C=N[C@@](N)(C=O)[C@@H](CBr)SC#N | -64 ± 4 | 141 ± 4 |